Addition: 25 computed examples (gas phase, electronic energies; relative to separate molecules; closed-shell steps only; machine-learned potential)

barrier in kJ/mol
- C#CC1=CCC1.C=NCNOC → C#CC1(C/N=C\NOC)CCC1: 136 ± 4
- CC(O)/C=N/N.N/C=C1/CC1Br → C[C@H](O)CN(N)[C@]1(C=N)C[C@H]1Br: 193 ± 4
- CC1=CC1=S.CCC1(O)N=N1 → CC1=C[C@]1(S)[C@H](C)C1(O)N=N1: 280 ± 3
- CC1=C2CC12.NC/N=C(/O)S → C[C@]1([C@@](O)(S)NCN)C2=C[C@H]21: 143 ± 3
- C=C=C(Br)PS.COC1=CSN1C=O → C=C(/C(Br)=P\S)C1(OC)CSN1C=O: 105 ± 4
- C=c1osc(=S)c1=C.S=C=C1NS1 → C=C1OSC([S-])=C1CC1(C#[S+])NS1: 29 ± 4
- C[C@H]1N[C@]1(O)Br.O=C1C=C1Br → C[C@H]1N[C@@]1(Br)O[C@@]1(O)C=C1Br: 136 ± 3
- C/N=C1/OP1.PCC1=CCC1 → CN[C@]1([C@@]2(CP)C=CC2)OP1: 170 ± 3
- CCC1C=C1O.O=NC#CO → CC[C@H]1[C@@H](O)[C@@H]1C(=C=O)N=O: 20 ± 4
- C=C/N=C/NC.O=C1N/C1=C\F → C=C=N[C@H](NC)[C@@H](F)[C@@H]1NC1=O: 201 ± 4
- C=C1NNC1O.CO/C=N/S → CO[C@H](CC1=NN[C@@H]1O)NS: 111 ± 3
- CN1NC=C1Cl.OC1CC(=S)N1 → CN1N[C@H](N2C(=S)C[C@H]2O)[C@H]1Cl: 187 ± 4
- C=C(P)CCO.ClC1C=COC1 → OCC[C@H](P)CC1=C[C@H](Cl)CO1: 380 ± 4
- CN1C=C1CO.N#C/N=C\CCl → C[N+]1=C(CO)[C@H]1[C@H](CCl)[N-]C#N: 15 ± 4
- CC1=CC(=S)N1.[SiH3]C#CC=S → CC1=NC(=S)C1SCC#C[SiH3]: 61 ± 3
- CCOC(=N)N.COC(C)N=S → CCOC(=N)N/[SH]=N/C(C)OC: 235 ± 9
- C=C(F)C(=C)Br.CN/C=C/CF → C=C(Br)[C@](C)(F)[C@H](/C=N\C)CF: 183 ± 4
- C=NC(=O)CN.O=C(S)C(O)F → C=NC(=O)CN[C@](O)(S)[C@H](O)F: 107 ± 4
- CCN=N.F/C=C1/CNO1 → CCN(N)C(F)C1=CNO1: 170 ± 3
- CC1=CC(=O)S1.[C-]#[N+]/C(C)=C/Cl → [CH]N(/C(C)=C/Cl)C1C(=C)SC1=O: 162 ± 4
- CNOC#CBr.OC1(F)NC1=S → CNO/C(=C\Br)OC1(F)NC1=S: 113 ± 4
- C=C(N)C1NS1.OC1NCON1 → N[C@H](CO[C@@H]1NCON1)[C@@H]1NS1: 301 ± 4
- C#CC(=O)C=O.O=C(Br)CNO → C=C(O/C(Br)=C/NO)C(=O)C=O: 178 ± 4
- CNC(=O)CF.FC(F)=C1CS1 → CNC(O)(CF)C(F)(F)C1=CS1: 242 ± 4
- C=C=C[Si](C)(C)C.[CH2-][S+](C)C → [CH2-]/C(=C\[Si](C)(C)C)C[S+](C)C: 67 ± 3